Calculated reactions, lowest barriers found (gas phase, electronic energies; products apart; closed-shell steps only; machine-learned potential)

{
  "reactant": "O=[N+]([O-])c1cccnc1-c1ccc(F)cc1",
  "reactions_kcal_mol": [
    {
      "product": "[O-][N+]1=c2cccnc2=C2C=CC(F)=CC2O1",
      "barrier": 46.4,
      "reaction_energy": 38.3,
      "error": 1.2,
      "type": "ring closure (ring of 6)"
    },
    {
      "product": "[O-][N+]1=C2C=CC=NC2(c2ccc(F)cc2)O1",
      "barrier": 57.6,
      "reaction_energy": 50.1,
      "error": 1.1,
      "type": "ring closure (ring of 4)"
    },
    {
      "product": "O=NOc1cccnc1-c1ccc(F)cc1",
      "barrier": 59.9,
      "reaction_energy": -3.1,
      "error": 1.1,
      "type": "[1,2] shift of a group"
    }
  ]
}


{
  "reactant": "CC(=O)Cc1ncccc1-c1cccs1",
  "reactions_kcal_mol": [
    {
      "product": "CC1=Cc2ncccc2C2(CC=CS2)O1",
      "barrier": 63.3,
      "reaction_energy": 15.0,
      "error": 1.1
    }
  ]
}


{
  "reactant": "CS(=O)(=O)Oc1ncccc1O",
  "reactions_kcal_mol": [
    {
      "product": "C=S(=O)(O)Oc1ncccc1O",
      "barrier": 70.5,
      "reaction_energy": 41.6,
      "error": 0.8,
      "type": "[1,3] hydrogen shift"
    }
  ]
}


{
  "reactant": "COOc1ncccc1C(N)=O",
  "reactions_kcal_mol": [
    {
      "product": "COOC1=[N+]=CCC=C1C(=N)[O-]",
      "barrier": 113.3,
      "reaction_energy": 82.5,
      "error": 0.9,
      "type": "[1,5] hydrogen shift"
    }
  ]
}


{
  "reactant": "C=CCc1cccnc1",
  "reactions_kcal_mol": [
    {
      "product": "C1=C[C@]23C=N[C@H]1C[C@H]2C3",
      "barrier": 65.4,
      "reaction_energy": 55.2,
      "error": 0.7
    },
    {
      "product": "c1cncc(C2CC2)c1",
      "barrier": 68.2,
      "reaction_energy": 4.7,
      "error": 0.6
    },
    {
      "product": "C=C[C@H]1[C@H]2C=CN=C[C@@H]12",
      "barrier": 77.7,
      "reaction_energy": 34.4,
      "error": 2.1
    },
    {
      "product": "C=C/C=C1\\C=CC=NC1",
      "barrier": 87.2,
      "reaction_energy": 24.8,
      "error": 0.6,
      "type": "[1,3] hydrogen shift"
    },
    {
      "product": "C=C/C=C1/C=NC=CC1",
      "barrier": 97.0,
      "reaction_energy": 24.2,
      "error": 0.7,
      "type": "hydrogen shift"
    },
    {
      "product": "c1cnc2c(c1)CCC2",
      "barrier": 108.2,
      "reaction_energy": -20.3,
      "error": 0.6
    }
  ]
}


{
  "reactant": "O=[N+]([O-])c1cccnc1",
  "reactions_kcal_mol": [
    {
      "product": "[O-][N+]1=C2C=CC=NC2O1",
      "barrier": 61.5,
      "reaction_energy": 53.1,
      "error": 0.7,
      "type": "ring closure (ring of 4)"
    },
    {
      "product": "[O-][N+]1=C2C=NC=CC2O1",
      "barrier": 63.8,
      "reaction_energy": 56.5,
      "error": 0.7,
      "type": "ring closure (ring of 4)"
    },
    {
      "product": "O=NOc1cccnc1",
      "barrier": 64.8,
      "reaction_energy": 0.8,
      "error": 0.6,
      "type": "[1,2] shift of a group"
    }
  ]
}


{
  "reactant": "N#CCc1cccnc1[N+](=O)[O-]",
  "reactions_kcal_mol": [
    {
      "product": "N#C/C=C1\\C=CC=N\\C1=[N+](/[O-])O",
      "barrier": 42.7,
      "reaction_energy": 26.4,
      "error": 0.9,
      "type": "[1,5] hydrogen shift"
    },
    {
      "product": "N#C/C=C1/C=CC=N/C1=[N+](\\[O-])O",
      "barrier": 46.4,
      "reaction_energy": 31.1,
      "error": 0.9,
      "type": "[1,5] hydrogen shift"
    },
    {
      "product": "N#CCc1cccnc1ON=O",
      "barrier": 52.9,
      "reaction_energy": -6.9,
      "error": 0.8,
      "type": "[1,2] shift of a group"
    },
    {
      "product": "N#CCC12C=CC=NC1=[N+]([O-])O2",
      "barrier": 65.0,
      "reaction_energy": 50.9,
      "error": 0.9,
      "type": "ring closure (ring of 4)"
    }
  ]
}


{
  "reactant": "CP(C)c1ccccn1",
  "reactions_kcal_mol": [
    {
      "product": "CP1CC12C=CCC=N2",
      "barrier": 79.8,
      "reaction_energy": 32.3,
      "error": 0.7
    },
    {
      "product": "CP(C)C1=NC=C=CC1",
      "barrier": 112.8,
      "reaction_energy": 74.0,
      "error": 0.7
    }
  ]
}


{
  "reactant": "COCc1cccnc1",
  "reactions_kcal_mol": [
    {
      "product": "C=C1C=CC=NC1.C=O",
      "barrier": 64.0,
      "reaction_energy": 38.2,
      "error": 0.6,
      "type": "loss of formaldehyde"
    },
    {
      "product": "C1=NC2COCC2=CC1",
      "barrier": 91.2,
      "reaction_energy": 14.7,
      "error": 0.7
    },
    {
      "product": "Cc1ccncc1CO",
      "barrier": 108.6,
      "reaction_energy": -13.1,
      "error": 0.6
    }
  ]
}


{
  "reactant": "N#CCc1ccccn1",
  "reactions_kcal_mol": [
    {
      "product": "C1=NC1c1ccccn1",
      "barrier": 79.7,
      "reaction_energy": 42.2,
      "error": 2.1
    },
    {
      "product": "N#C/C=C1\\C=CCC=N1",
      "barrier": 87.0,
      "reaction_energy": 23.9,
      "error": 0.6,
      "type": "[1,5] hydrogen shift"
    },
    {
      "product": "N#CCC1=NC=C=CC1",
      "barrier": 114.6,
      "reaction_energy": 76.9,
      "error": 0.7
    }
  ]
}


{
  "reactant": "CC(=O)Oc1ncccc1C(C)=O",
  "reactions_kcal_mol": [
    {
      "product": "CC(=O)O/C(C)=C1/C=CC=NC1=O",
      "barrier": 27.5,
      "reaction_energy": 22.2,
      "error": 0.9,
      "type": "[1,5] shift of a group"
    },
    {
      "product": "CC(=O)C1(C(C)=O)C=CC=NC1=O",
      "barrier": 61.0,
      "reaction_energy": 29.1,
      "error": 0.9,
      "type": "[1,3] shift of a group"
    },
    {
      "product": "CC(=O)Oc1[nH+][c-]ccc1C(C)=O",
      "barrier": 90.5,
      "reaction_energy": 45.4,
      "error": 0.9,
      "type": "[1,2] hydrogen shift"
    }
  ]
}


{
  "reactant": "C#Cc1ncccc1C",
  "reactions_kcal_mol": [
    {
      "product": "C=C=c1ncccc1=C",
      "barrier": 57.0,
      "reaction_energy": 25.4,
      "error": 0.7,
      "type": "[1,5] hydrogen shift"
    },
    {
      "product": "C#CC1=NC=C[C@H]2C[C@@H]12",
      "barrier": 85.3,
      "reaction_energy": 36.6,
      "error": 2.1
    },
    {
      "product": "CC1=CC2C=C=C1N=C2",
      "barrier": 93.4,
      "reaction_energy": 77.2,
      "error": 0.7,
      "type": "ring closure (ring of 6)"
    }
  ]
}